Calculated reaction path (electronic energies, gas phase; ±0.6 kcal/mol)

CC[C@](C)(Cl)[C@](C)(N)O → C/C=C(/C)C(C)(N)O.Cl (loss of hydrogen chloride)

23
reactant, positions in Å
C 1.886 -0.232 -1.533
C 0.400 -0.495 -1.320
C -0.394 0.438 -0.394
C -1.846 0.486 -0.846
Cl 0.243 2.139 -0.549
C -0.313 0.057 1.117
C 1.104 -0.093 1.643
N -0.997 -1.202 1.282
O -1.000 1.037 1.892
H 2.451 -0.203 -0.606
H 2.301 -1.025 -2.153
H 2.043 0.713 -2.047
H -0.087 -0.457 -2.297
H 0.236 -1.500 -0.930
H -1.906 0.942 -1.832
H -2.457 1.057 -0.152
H -2.232 -0.531 -0.920
H 1.046 -0.236 2.722
H 1.688 0.803 1.447
H 1.602 -0.952 1.200
H -1.996 -1.048 1.245
H -0.795 -1.563 2.205
H -0.645 1.901 1.656

23
transition state, 46.0 kcal/mol above the reactant
C 1.742 -0.964 -1.254
C 0.301 -0.515 -1.382
C -0.572 -0.125 -0.338
C -2.020 -0.078 -0.678
Cl -0.019 2.598 -1.157
C -0.208 0.280 1.082
C 1.259 0.484 1.398
N -0.708 -0.928 1.716
O -0.956 1.385 1.489
H 1.828 -1.843 -0.618
H 2.104 -1.230 -2.245
H 2.385 -0.182 -0.866
H 0.273 0.648 -1.618
H -0.239 -0.986 -2.198
H -2.133 0.360 -1.667
H -2.587 0.502 0.040
H -2.382 -1.107 -0.717
H 1.307 0.796 2.440
H 1.661 1.280 0.776
H 1.841 -0.426 1.270
H -1.659 -0.786 2.027
H -0.130 -1.211 2.493
H -0.759 2.088 0.834

23
product, 18.2 kcal/mol relative to the reactant
C 1.744 -0.566 -1.489
C 0.241 -0.487 -1.403
C -0.584 -0.289 -0.360
C -2.072 -0.334 -0.599
Cl 0.466 2.985 -1.227
C -0.209 -0.015 1.096
C 1.273 0.034 1.422
N -0.809 -1.043 1.908
O -0.796 1.246 1.474
H 2.147 -1.361 -0.865
H 2.031 -0.777 -2.516
H 2.234 0.361 -1.201
H 0.138 1.741 -1.352
H -0.265 -0.653 -2.350
H -2.292 -0.310 -1.664
H -2.573 0.501 -0.115
H -2.493 -1.258 -0.199
H 1.370 0.248 2.485
H 1.773 0.830 0.873
H 1.758 -0.913 1.207
H -1.817 -0.992 1.835
H -0.579 -0.865 2.877
H -0.355 1.952 0.990

Changing bonds at start, saddle and product (Å; atoms numbered as listed): C2–H13 1.09, 1.19, 2.23; C3–Cl5 1.82, 2.90, 3.55; Cl5–H13 3.15, 2.02, 1.29